Easiest reactions found, calculated (electronic energies, gas phase; from a machine-learned potential, ±0.03 eV)

product, reaction energy, barrier (eV)

NC1N=CCC=C(F)O1
N/C=N/[C@H]1C[C@H]1C(=O)F	-0.56	0.46
N=C/N=C\CCC(=O)F	-0.67	0.82
N=C/N=C\C/C=C(\O)F	0.25	1.04
N=CNC1CC=C(F)O1	-0.17	2.43
NC1=N[C@H]2CC[C@@]2(F)O1	-0.80	2.45